Lowest calculated barriers found (electronic energies, gas phase; reactants and products apart; closed-shell steps only)

CS(=O)([O-])=CC(=O)Cl
→ CS(=O)(=O)/C([O-])=C/Cl: activation energy 53.1 ± 0.6 kcal/mol, ΔE 19.0 ± 0.6 kcal/mol
→ C=S([O-])(O)=CC(=O)Cl: activation energy 60.4 ± 0.6 kcal/mol, ΔE 41.9 ± 0.6 kcal/mol
→ CS([O-])(O)#CC(=O)Cl: activation energy 67.7 ± 0.6 kcal/mol, ΔE 58.9 ± 0.6 kcal/mol

C=CONF.CNCSNO
→ CC(ONF)N(C)CSNO: activation energy 41.1 ± 0.8 kcal/mol, ΔE -29.3 ± 0.8 kcal/mol
→ CNCSN(O)CCONF: activation energy 49.9 ± 0.8 kcal/mol, ΔE -23.7 ± 0.8 kcal/mol

CN(S)C(O)CNN
→ CNS.NNCC=O: activation energy 39.5 ± 0.6 kcal/mol, ΔE 14.0 ± 0.6 kcal/mol
→ CN(S)C(O)C=N.N: activation energy 68.1 ± 0.6 kcal/mol, ΔE -15.4 ± 0.6 kcal/mol
→ C=NC(O)CNN.S: activation energy 68.5 ± 2.1 kcal/mol, ΔE 5.0 ± 0.6 kcal/mol